Easiest reactions found, calculated (gas phase, electronic energies; reactants and products apart; closed-shell steps only)

**C/N=C(/CBr)C1CN1**

| product | barrier (kcal/mol) | reaction energy (kcal/mol) |
|---|---|---|
| C=[NH+][CH-]/C(CBr)=N\C | 41.3 ± 0.6 | 10.1 ± 0.6 |
| C=NC(=C)C(N)CBr | 56.2 ± 0.6 | -13.3 ± 0.6 |
| C/N=C(/CBr)CC=N | 57.9 ± 2.1 | -16.7 ± 0.6 |
| Br.C=NC(=C)C1CN1 | 61.2 ± 0.6 | 18.4 ± 0.6 |
| CN/C(=C/Br)C1CN1 | 61.6 ± 0.6 | 4.0 ± 0.6 |
| C=N/C(=C/NC)CBr | 70.5 ± 0.7 | -8.3 ± 0.6 |

* * *

**C[C@H]1CN(O)C[C@@H](SS)O1**

| product | barrier (kcal/mol) | reaction energy (kcal/mol) |
|---|---|---|
| C[C@H]1C=NC[C@@H](SS)O1.O | 65.0 ± 0.7 | -21.3 ± 0.7 |
| CC(O)CN(O)/C=C/SS | 80.3 ± 0.7 | 12.8 ± 0.7 |
| C/C=C/N(O)CC(O)SS | 80.7 ± 0.7 | 12.6 ± 0.7 |
| C[C@H]1CN[C@@H](O)[C@@H](SS)O1 | 88.5 ± 0.7 | -33.1 ± 0.7 |
| C[C@@H]1O[C@H](SS)CN1CO | 89.8 ± 0.7 | -27.2 ± 0.7 |

* * *

**C[C@H]1N[C@](S)(NO)O1**

| product | barrier (kcal/mol) | reaction energy (kcal/mol) |
|---|---|---|
| CC(O)NC(=S)NO | 32.2 ± 0.6 | -32.4 ± 0.6 |

* * *

**C=CC=C.C[Si](C)(C)CC(N)=O**

| product | barrier (kcal/mol) | reaction energy (kcal/mol) |
|---|---|---|
| C=CC(C)OC(=N)C[Si](C)(C)C | 45.7 ± 0.8 | -2.0 ± 0.8 |
| C=C=CCC(N)(O)C[Si](C)(C)C | 59.6 ± 0.8 | 17.6 ± 0.8 |
| C=CCCNC(=O)C[Si](C)(C)C | 64.7 ± 0.8 | -16.2 ± 0.8 |
| C=CC(C)C[Si](C)(C)CC(N)=O | 91.0 ± 0.9 | -18.1 ± 0.8 |

* * *

**CCCC1(CF)NN=C1C**

| product | barrier (kcal/mol) | reaction energy (kcal/mol) |
|---|---|---|
| CCC/C(CF)=C(\C)N=N | 34.9 ± 0.7 | -2.9 ± 0.7 |
| CCCC1(CF)N=[NH+][C-]1C | 69.1 ± 0.7 | 26.6 ± 0.7 |
| CCCC1=NN=C1C.CF | 95.1 ± 2.1 | 43.7 ± 0.7 |

* * *

**C[C@H](C(=O)Cl)[C@]1(C)CCN1C**

| product | barrier (kcal/mol) | reaction energy (kcal/mol) |
|---|---|---|
| C=C(C)C(C)C(=O)Cl.C=NC | 59.9 ± 2.1 | 15.5 ± 0.8 |
| C/N=C(\C)C(C)C(=O)Cl.C=C | 66.3 ± 2.1 | 13.8 ± 0.8 |
| C[C@H](Cl)[C@]1(C)CCN1C.[C-]#[O+] | 74.4 ± 0.8 | 8.8 ± 0.8 |

* * *

**CN1CC1=C=O.N=NC(=O)CO**

| product | barrier (kcal/mol) | reaction energy (kcal/mol) |
|---|---|---|
| CN1CC1C(=O)O/C(=C\O)N=N | 26.1 ± 0.8 | -45.2 ± 0.9 |

* * *

**C#[N+][O-].CC(=O)NC(=O)O**

| product | barrier (kcal/mol) | reaction energy (kcal/mol) |
|---|---|---|
| CC(=O)NC(=O)O/C=N\O | 13.9 ± 0.7 | -18.8 ± 0.7 |
| CC1(NC(=O)O)OC=NO1 | 21.9 ± 0.7 | -26.0 ± 0.7 |
| CC(=O)NC1(O)OC=NO1 | 28.8 ± 0.7 | -20.4 ± 0.7 |
| CC(=O)N/C=N\OC(=O)O | 47.1 ± 0.7 | -20.6 ± 0.7 |